Isomers by computed energy, kcal/mol (gas phase, electronic energies; best shapes found; from a machine-learned potential, ±0.8 kcal/mol)

CC(=O)NCC(=O)CCC(=O)O  0.0
CC(=O)N/C=C(\O)CCC(=O)O  7.0
CC(=O)N/C=C1/CCC(O)(O)O1  17.5
CC(=O)NCC1=CCC(O)(O)O1  21.5